Calculated reactions (electronic energies, gas phase; closed-shell steps only; machine-learned potential, ±0.5 kcal/mol)

reaction, barrier (kcal/mol)
O=C=C1N=CC=N1 -> O=C=C1N=C[C]N1 | 82.8
O=C=C1N=CC=N1 -> [C-]#[N+]C(=C=O)N=C | 88.1